Easiest reactions found, calculated (gas phase, electronic energies; reactants and products apart; closed-shell steps only; machine-learned potential)

CC(=N)CC#N.CCN(C)C
  CC(N)CC#N.[CH]N(C)CC   barrier 60 ± 1 kcal/mol, ΔE = +35 ± 1 kcal/mol
CCC#CP(C)F
  C=PC#CCC.F   barrier 66 ± 1 kcal/mol, ΔE = +40 ± 1 kcal/mol
  CCC(F)=C=PC   barrier 69 ± 1 kcal/mol, ΔE = +27 ± 1 kcal/mol
  CC=C=C=PC.F   barrier 73 ± 1 kcal/mol, ΔE = +42 ± 1 kcal/mol
  CCC(C)=C=PF   barrier 73 ± 2 kcal/mol, ΔE = +1 ± 1 kcal/mol
  C.CC=C=C=PF   barrier 85 ± 1 kcal/mol, ΔE = +28 ± 1 kcal/mol
  CP(F)C=C1CC1   barrier 87 ± 2 kcal/mol, ΔE = +9 ± 1 kcal/mol
  C#CP(C)F.C=C   barrier 112 ± 1 kcal/mol, ΔE = +32 ± 1 kcal/mol
C=C1C(OC#CC)NN1C
  C=C1C=NN1C.CC=C=O   barrier 23 ± 1 kcal/mol, ΔE = -15 ± 1 kcal/mol
  CC(=C=O)CC1=CNN1C   barrier 23 ± 1 kcal/mol, ΔE = -32 ± 1 kcal/mol
O=NC1=CCC(=O)O1
  O=C1CC2ON=C2O1   barrier 44 ± 1 kcal/mol, ΔE = +17 ± 1 kcal/mol
  O=C/C=C\C(=O)N=O   barrier 64 ± 2 kcal/mol, ΔE = +23 ± 2 kcal/mol
  O=Nc1ccc(O)o1   barrier 73 ± 1 kcal/mol, ΔE = +4 ± 1 kcal/mol
O=CP12=C3NSC31O2
  O=C/P=C1/NSC1=O   barrier 17 ± 1 kcal/mol, ΔE = -39 ± 1 kcal/mol
  N=C1C(=S)OP1C=O   barrier 19 ± 2 kcal/mol, ΔE = -53 ± 1 kcal/mol
C=C1N=C(N)N(C(=C)N)N1C
  C=C1[N-]C(=N)N(C(C)=[NH2+])N1C   barrier 26 ± 1 kcal/mol, ΔE = +5 ± 1 kcal/mol
  C=NC(=C)/N=C(N)\N=C(\C)N   barrier 43 ± 1 kcal/mol, ΔE = -17 ± 1 kcal/mol
N=CC1COC(Br)=N1
  N=CC1CN1C(=O)Br   barrier 56 ± 1 kcal/mol, ΔE = +8 ± 1 kcal/mol
  C/C(C=N)=N\C(=O)Br   barrier 60 ± 1 kcal/mol, ΔE = -11 ± 1 kcal/mol
  Br[C@@]12N=C[C@@H](CO1)N2   barrier 66 ± 1 kcal/mol, ΔE = +10 ± 1 kcal/mol
  OCC1C=NC(Br)=N1   barrier 83 ± 1 kcal/mol, ΔE = -3 ± 1 kcal/mol
C=C(N)/C(=N/CC)C(=O)Br
  C=C(N)C(Br)(C=O)/N=C\C   barrier 47 ± 1 kcal/mol, ΔE = +13 ± 1 kcal/mol
  C=C(N)C(/N=C\C)=C(/O)Br   barrier 47 ± 1 kcal/mol, ΔE = +15 ± 1 kcal/mol
  C=C(N)C(/N=C/C)=C(/O)Br   barrier 48 ± 1 kcal/mol, ΔE = +10 ± 1 kcal/mol
  CC/N=C1/C(=N)CC1(O)Br   barrier 70 ± 1 kcal/mol, ΔE = +18 ± 1 kcal/mol
  C/C(N)=C(/C(=O)Br)N1CC1   barrier 76 ± 1 kcal/mol, ΔE = +10 ± 1 kcal/mol